Computed reactions, easiest found (electronic energies, gas phase; reactants and products apart; closed-shell steps only)

Reactions of CC1(F)C=C1S.NC1=CNS1
- CC1(F)C=C1S.N=C1CNS1: ΔE = -0.31 ± 0.03 eV, Ea = 0.36 ± 0.03 eV

---

Reactions of CC[Si](C)(O)CF
- CC[Si](O)(F)CC: ΔE = -2.30 ± 0.02 eV, Ea = 2.42 ± 0.02 eV
- CC[Si](C)=O.CF: ΔE = +1.60 ± 0.02 eV, Ea = 2.95 ± 0.02 eV  (loss of fluoromethane)
- C.CC[Si](=O)CF: ΔE = +1.82 ± 0.02 eV, Ea = 2.98 ± 0.02 eV  (loss of methane)
- CC.C[Si](=O)CF: ΔE = +1.78 ± 0.02 eV, Ea = 3.05 ± 0.02 eV  (loss of ethane)
- C[CH-][Si](C)([OH2+])CF: ΔE = +3.08 ± 0.02 eV, Ea = 3.39 ± 0.02 eV  ([1,3] hydrogen shift)
- CC/[Si](C)=C\F.O: ΔE = +3.41 ± 0.02 eV, Ea = 3.51 ± 0.02 eV  (loss of water)
- C[C@@H]1C[Si@@]1(C)O.F: ΔE = +1.14 ± 0.02 eV, Ea = 3.83 ± 0.09 eV  (loss of hydrogen fluoride)

---

Reactions of CC/N=C(\F)C(O)O
- CCN[C@@]1(F)O[C@H]1O: ΔE = +0.61 ± 0.02 eV, Ea = 1.58 ± 0.02 eV
- CC/N=C(\F)C=O.O: ΔE = +0.52 ± 0.02 eV, Ea = 2.00 ± 0.02 eV  (loss of water)
- CCNC(F)=C(O)O: ΔE = +0.52 ± 0.02 eV, Ea = 3.36 ± 0.02 eV  ([1,3] hydrogen shift)
- C=C.N=C(F)C(O)O: ΔE = +0.95 ± 0.02 eV, Ea = 3.52 ± 0.03 eV  (loss of ethylene)